Lowest calculated barriers found (gas phase, no zero-point energy; products apart; closed-shell steps only; machine-learned potential)

**CC(=O)N[C@@H]1C(=O)N[C@@H]1S(C)(=O)=O**

| product | barrier (kcal/mol) | reaction energy (kcal/mol) | kind |
|---|---|---|---|
| CC(=O)/N=C/C(=O)NC=S(C)(=O)O | 55.0 ± 0.9 | 46.8 ± 0.9 |  |

**O=C1NCC1CF**

| product | barrier (kcal/mol) | reaction energy (kcal/mol) | kind |
|---|---|---|---|
| C=CCF.N=C=O | 53.7 ± 0.5 | 10.7 ± 0.5 | retro-[2+2] cycloaddition |
| C=[NH+]/C([O-])=C/CF | 53.9 ± 0.5 | 34.6 ± 0.5 | ring opening |
| C=[NH+]/C([O-])=C\CF | 59.2 ± 0.5 | 41.0 ± 0.5 | ring opening |
| OC1=NCC1CF | 64.5 ± 0.5 | 16.3 ± 0.5 | [1,3] hydrogen shift |
| C=CCNC(=O)F | 64.6 ± 0.5 | -12.0 ± 0.5 |  |
| C=C1CNC1=O.F | 64.8 ± 0.5 | 14.6 ± 0.5 | loss of hydrogen fluoride |
| C=N.O=C=CCF | 68.8 ± 0.5 | 38.6 ± 0.5 | retro-[2+2] cycloaddition |
| OC1=C(CF)CN1 | 86.1 ± 0.5 | 30.7 ± 0.5 | [1,3] hydrogen shift |
| O=C1NCCC1F | 87.4 ± 0.5 | -17.2 ± 0.5 |  |
| O=C=NCCCF | 97.2 ± 0.5 | -8.6 ± 0.5 |  |

**O=C1N[C@@H](c2ccncc2)[C@@H]1OC(F)(F)F**

| product | barrier (kcal/mol) | reaction energy (kcal/mol) | kind |
|---|---|---|---|
| FC(F)(F)O/C=C/c1ccncc1.N=C=O | 52.8 ± 1.1 | 6.2 ± 1.1 | retro-[2+2] cycloaddition |
| N=Cc1ccncc1.O=C=COC(F)(F)F | 62.4 ± 1.1 | 48.8 ± 1.1 | retro-[2+2] cycloaddition |

**O=C1CC(c2ccc(C(F)(F)F)cc2)N1**

| product | barrier (kcal/mol) | reaction energy (kcal/mol) | kind |
|---|---|---|---|
| C=C=O.N=Cc1ccc(C(F)(F)F)cc1 | 61.6 ± 1.1 | 31.9 ± 1.1 | retro-[2+2] cycloaddition |
| OC1=NC(c2ccc(C(F)(F)F)cc2)C1 | 63.3 ± 1.1 | 15.1 ± 1.1 | [1,3] hydrogen shift |
| CC(N=C=O)c1ccc(C(F)(F)F)cc1 | 100.2 ± 1.1 | -7.5 ± 1.1 |  |
| FC(F)(F)c1ccccc1.O=C1CC=N1 | 105.1 ± 1.1 | 37.0 ± 1.1 |  |

**COC1CC(=O)N1**

| product | barrier (kcal/mol) | reaction energy (kcal/mol) | kind |
|---|---|---|---|
| C=COC.N=C=O | 40.3 ± 0.5 | 10.9 ± 0.5 | retro-[2+2] cycloaddition |
| C=C=O.COC=N | 56.0 ± 0.5 | 24.3 ± 0.5 | retro-[2+2] cycloaddition |
| CO.O=C1CC=N1 | 60.9 ± 0.5 | 32.3 ± 0.5 | loss of methanol |
| COC1CC(O)=N1 | 62.5 ± 0.5 | 15.2 ± 0.5 | [1,3] hydrogen shift |
| COC(=O)CC=N | 67.6 ± 0.5 | -9.1 ± 0.5 |  |
| COC1C=C(O)N1 | 89.5 ± 0.5 | 33.2 ± 0.5 | [1,3] hydrogen shift |
| COC(C)N=C=O | 98.1 ± 0.5 | -9.1 ± 0.5 |  |

**C=C(C)[C@@H]1NC(=O)[C@@H]1CN**

| product | barrier (kcal/mol) | reaction energy (kcal/mol) | kind |
|---|---|---|---|
| C=C(C)/C=[NH+]\C([O-])=C\CN | 50.6 ± 0.7 | 40.9 ± 0.7 | ring opening |
| C=C(C)/C=C\CN.N=C=O | 51.0 ± 0.7 | 12.2 ± 0.7 | retro-[2+2] cycloaddition |
| CC1=CN/C(=C/CN)OC1 | 59.4 ± 0.7 | 13.5 ± 0.7 | [3,3] sigmatropic shift |
| C=C(C)[C@H](N)[C@H]1CNC1=O | 62.6 ± 0.7 | 1.5 ± 0.7 |  |
| C=C(C)[C@@H]1N=C(O)[C@@H]1CN | 66.2 ± 0.7 | 16.3 ± 0.7 | [1,3] hydrogen shift |

**CS[C@@H]1C(=O)N[C@@H]1[C@@H]1CO1**

| product | barrier (kcal/mol) | reaction energy (kcal/mol) | kind |
|---|---|---|---|
| CS[C@@H]1C(=O)N[C@@H]1CC=O | 60.1 ± 2.1 | -23.7 ± 0.7 |  |
| CS[C@@H]1C(O)=N[C@@H]1[C@@H]1CO1 | 63.8 ± 0.7 | 15.4 ± 0.7 | [1,3] hydrogen shift |
| CSC1C(=O)N/C1=C/CO | 69.0 ± 0.8 | -13.2 ± 0.7 |  |
| CSC(=C=O)[C@H](N)[C@@H]1CO1 | 79.6 ± 0.7 | 14.4 ± 0.7 |  |

**C#C[C@@H]1C(=O)N[C@@H]1CF**

| product | barrier (kcal/mol) | reaction energy (kcal/mol) | kind |
|---|---|---|---|
| C=C=CC(=O)N/C=C/F | 49.0 ± 0.6 | -4.3 ± 0.6 |  |
| C#C/C=C\CF.N=C=O | 51.5 ± 0.7 | 7.0 ± 0.6 | retro-[2+2] cycloaddition |
| C#C[C@@H]1C(O)=N[C@@H]1CF | 63.7 ± 0.6 | 14.6 ± 0.6 | [1,3] hydrogen shift |
| O=C1C=C=CC(CF)N1 | 69.6 ± 0.6 | 7.3 ± 0.6 | [1,3] shift of a group |

**C#C[C@@H]1NC(=O)[C@@H]1F**

| product | barrier (kcal/mol) | reaction energy (kcal/mol) | kind |
|---|---|---|---|
| C#C/C=C\F.N=C=O | 49.7 ± 0.6 | 2.1 ± 0.6 | retro-[2+2] cycloaddition |
| C#CC=N.O=C=CF | 61.5 ± 0.7 | 46.7 ± 0.6 | retro-[2+2] cycloaddition |
| C#C[C@@H]1N=C(O)[C@@H]1F | 63.9 ± 0.6 | 14.1 ± 0.6 | [1,3] hydrogen shift |
| F/C=C1/NC=C=CO1 | 70.4 ± 0.6 | 40.0 ± 0.6 | [3,3] sigmatropic shift |
| C=C1[C@H]2[C@@H](F)C(=O)N12 | 77.8 ± 0.6 | 14.3 ± 0.6 |  |
| C#CC(N)C(F)=C=O | 82.2 ± 0.6 | 25.5 ± 0.6 |  |
| C#C[C@H]1[C@@H](F)N1C=O | 94.3 ± 2.1 | 16.4 ± 0.6 |  |

**C[C@@H]1C(=O)N[C@@H]1c1ccc(Cl)cc1**

| product | barrier (kcal/mol) | reaction energy (kcal/mol) | kind |
|---|---|---|---|
| CC=C=O.N=Cc1ccc(Cl)cc1 | 50.2 ± 0.9 | 34.8 ± 0.9 | retro-[2+2] cycloaddition |
| C[C@@H]1C(O)=N[C@@H]1c1ccc(Cl)cc1 | 63.1 ± 0.9 | 15.3 ± 0.9 | [1,3] hydrogen shift |
| CC(=C=O)C(N)c1ccc(Cl)cc1 | 82.1 ± 0.9 | 17.9 ± 0.9 |  |
| CCC(N=C=O)c1ccc(Cl)cc1 | 98.5 ± 0.9 | -5.8 ± 0.9 |  |

**C=C(C)[C@@H]1C(=O)N[C@@H]1c1ccc(F)cc1**

| product | barrier (kcal/mol) | reaction energy (kcal/mol) | kind |
|---|---|---|---|
| C=C(C)[C@@H]1C(O)=N[C@@H]1c1ccc(F)cc1 | 63.8 ± 1.1 | 15.4 ± 1.1 | [1,3] hydrogen shift |

**C=C[C@@H]1NC(=O)[C@H]1C#N**

| product | barrier (kcal/mol) | reaction energy (kcal/mol) | kind |
|---|---|---|---|
| C=C/C=C/C#N.N=C=O | 51.6 ± 0.7 | 2.6 ± 0.6 | retro-[2+2] cycloaddition |